Computed reactions, easiest found (gas phase, no zero-point energy; relative to separate molecules; from a machine-learned potential, ±0.6 kcal/mol)

reactant: Br.N#C/C=C\CC#N
product: N#C/C=C\CC(=N)Br
barrier: 30.0 kcal/mol
reaction energy: -6.8 kcal/mol

reactant: Br.N#C/C=C\CC#N
product: N#CCC(Br)C=C=N
barrier: 38.8 kcal/mol
reaction energy: 5.2 kcal/mol